Calculated reaction energies (gas phase, no zero-point energy; products apart; from a machine-learned potential, ±0.7 kcal/mol)

Start: CN(CS(C)(=O)=O)[N+](=O)[O-]
* C/N=C/S(C)(=O)=O.O=NO, ΔE 5.1 kcal/mol
* C=NCS(C)(=O)=O.O=NO, ΔE 3.8 kcal/mol
* C/N=C\S(C)(=O)=O.O=NO, ΔE 9.8 kcal/mol
* CO/[N+]([O-])=N/CS(C)(=O)=O, ΔE 14.4 kcal/mol  ([1,3] shift of a group)
* C/N=[N+](\[O-])OCS(C)(=O)=O, ΔE 15.4 kcal/mol  ([1,3] shift of a group)

* * *

Start: CSC/C(Cl)=C(/C)OCBr
* C=C(Cl)C(C)OCBr.C=S, ΔE 29.2 kcal/mol
* C=C(Cl)C(C)(OCBr)SC, ΔE 5.6 kcal/mol  ([1,3] shift of a group)
* C=O.CSC/C(Cl)=C(/C)Br, ΔE 15.0 kcal/mol  (loss of formaldehyde)
* CSC=C=C(C)OCBr.Cl, ΔE 29.1 kcal/mol  (loss of hydrogen chloride)
* CSCC(Cl)(CBr)C(C)=O, ΔE -20.0 kcal/mol  ([1,3] shift of a group)
* C=C=C(Cl)CSC.OCBr, ΔE 34.3 kcal/mol

* * *

Start: [BH3-]OC(/C=C\C)=[O+]\C
* BO/C(=C\CC)OC, ΔE -20.3 kcal/mol  ([1,5] hydrogen shift)